Isomers by computed energy, kcal/mol (gas phase, electronic energies; best shapes found; from a machine-learned potential, ±0.6 kcal/mol)

C/C=C1/CCCBOC1 < C=CBOCC(=C)CC < C=C(CC)COB1CC1
0.0, 15.8, 32.4

C=C1C(C)=NC(=S)C1C < C#CC(C)C(=S)/N=C\C < CC1=N[C@@]23SC[C@@]12[C@H]3C
0.0, 40.2, 67.0

CBCC1=C(C)SC1 < C=C(CS)C1CB1C < C=C=C(CS)CBC
0.0, 15.3, 20.0

O=c1[nH]c(C(=S)Br)cc(S)p1 < Oc1nc(C(=S)Br)cc(S)p1 < O=C1N=C(C(=S)Br)CC(S)=P1 < O=c1nc(C(=S)Br)cc(S)[pH]1 < O=C1N=C(C(=S)Br)CC(=S)P1
0.0, 4.4, 25.0, 25.9, 28.5